Isomers, calculated energies in kcal/mol (electronic energies, gas phase; best shapes found; from a machine-learned potential, ±0.8 kcal/mol)

C/C=C(/CC)C(=O)Cl < C/C=C(\C=O)CCCl < C=CC(Cl)(C=O)CC < C=C/C(CC)=C(\O)Cl
0.0, 8.0, 13.2, 16.5

---

CC(=O)C(C)(Cl)C(=O)NCO < C[C@@]1(O)OCNC(=O)[C@@]1(C)Cl < C[C@@]1(O)OCN=C(O)[C@@]1(C)Cl < C[C@H](Cl)[C@](C)(O)OCN=C=O < C=NC(=O)C(C)(Cl)C(C)(O)O
0.0, 0.6, 7.7, 12.0, 16.6